Computed reactions and their energies (gas phase, electronic energies; closed-shell steps only; ±0.7 kcal/mol)

reaction, reaction energy (kcal/mol)
C=CC#C/N=C1\C=CCO1>>C1=C=NC2(C=CCO2)CC=1  +39